Easiest reactions found, calculated (electronic energies, gas phase; reactants and products apart; ±2 kJ/mol)

{
 "reactant": "O=C1C(S)=C1C=S",
 "reactions_kj_mol": [
  {
   "product": "O=C1C(=S)/C1=C\\S",
   "barrier": 58,
   "reaction_energy": 41,
   "type": "[1,5] hydrogen shift"
  },
  {
   "product": "OC1=C(C=S)C1=S",
   "barrier": 136,
   "reaction_energy": 26,
   "type": "[1,5] hydrogen shift"
  }
 ]
}
{
 "reactant": "CNSNC.SC1C=CC1",
 "reactions_kj_mol": [
  {
   "product": "CN.CNSSC1C=CC1",
   "barrier": 143,
   "reaction_energy": -45
  }
 ]
}
{
 "reactant": "COC(N)(F)CO",
 "reactions_kj_mol": [
  {
   "product": "CO/C(N)=C/O.F",
   "barrier": 144,
   "reaction_energy": 90,
   "type": "loss of hydrogen fluoride"
  },
  {
   "product": "COC(=N)CO.F",
   "barrier": 172,
   "reaction_energy": 39,
   "type": "loss of hydrogen fluoride"
  },
  {
   "product": "CO.N=C(F)CO",
   "barrier": 259,
   "reaction_energy": 77,
   "type": "loss of methanol"
  },
  {
   "product": "CF.NC(=O)CO",
   "barrier": 312,
   "reaction_energy": -1,
   "type": "loss of fluoromethane"
  },
  {
   "product": "CO.COC(=N)F",
   "barrier": 438,
   "reaction_energy": 77,
   "type": "loss of methanol"
  }
 ]
}